Computed reactions, easiest found (gas phase, no zero-point energy; reactants and products apart; closed-shell steps only)

# CCC(C)CO/C=C/CN
* C=C(C)CC.NCCC=O, activation energy 50.4 ± 0.7 kcal/mol, ΔE 4.5 ± 0.7 kcal/mol
* CCC(C)CO/C=[C-]/C[NH3+], activation energy 73.8 ± 0.7 kcal/mol, ΔE 71.7 ± 0.7 kcal/mol  ([1,3] hydrogen shift)

# C=C1C(C)C(=O)CCN1O
* CC1=[N+]([O-])CCC(=O)C1C, activation energy 29.8 ± 0.7 kcal/mol, ΔE -4.9 ± 0.7 kcal/mol  ([1,4] hydrogen shift)
* C=CC(=O)C(C)/C(C)=N/O, activation energy 65.2 ± 0.7 kcal/mol, ΔE 1.8 ± 0.7 kcal/mol
* C=C1C(C)=C(O)CCN1O, activation energy 71.5 ± 0.7 kcal/mol, ΔE 4.5 ± 0.7 kcal/mol  ([1,3] hydrogen shift)
* C=C1C(C)C(=O)CN1CO, activation energy 86.8 ± 1.0 kcal/mol, ΔE -29.2 ± 0.7 kcal/mol
* C=CC(=C)N(O)CCC=O, activation energy 88.3 ± 0.8 kcal/mol, ΔE 26.1 ± 0.7 kcal/mol

# C=C1COC1(N)CC
* C=C(CO)C(=N)CC, activation energy 40.7 ± 0.6 kcal/mol, ΔE -12.2 ± 0.6 kcal/mol
* CCC(=N)C1(C)CO1, activation energy 68.8 ± 0.6 kcal/mol, ΔE -1.6 ± 0.6 kcal/mol

# COC1=C=C[C@@](C)(S)C[C@@H]1C
* COC1=C2C[C@](C)(C[C@@H]1C)S2, activation energy 51.4 ± 0.8 kcal/mol, ΔE 6.9 ± 0.8 kcal/mol
* C#C/C(=C\C)OC.C=C(C)S, activation energy 53.4 ± 0.8 kcal/mol, ΔE 22.5 ± 0.8 kcal/mol  (retro-[4+2] cycloaddition)

# C[C@@](N)(C#CBr)[C@@H]1CN1
* C=C(C#CBr)C1CN1.N, activation energy 71.7 ± 0.6 kcal/mol, ΔE 16.4 ± 0.6 kcal/mol  (loss of ammonia)
* C[C@@]12[NH2+][C-]1[C@@H](Br)N1C[C@H]12, activation energy 75.7 ± 2.1 kcal/mol, ΔE 24.2 ± 0.7 kcal/mol
* C[C@@]12[NH2+][C-]1[C@H](Br)[C@@H]1N[C@@H]12, activation energy 77.9 ± 2.1 kcal/mol, ΔE 19.0 ± 0.7 kcal/mol
* C1=CN1.CC(N)=C=CBr, activation energy 78.0 ± 0.7 kcal/mol, ΔE 56.8 ± 0.6 kcal/mol
* C[C@@]1([C@@H]2CN2)N/C1=C/Br, activation energy 81.8 ± 0.6 kcal/mol, ΔE -1.8 ± 0.6 kcal/mol

# CC1=C(N(C)N)CCO1
* CC1OCC/C1=[N+](\C)[NH-], activation energy 43.1 ± 0.6 kcal/mol, ΔE 11.0 ± 0.6 kcal/mol  ([1,4] hydrogen shift)
* C=C=C(CCO)N(C)N, activation energy 80.7 ± 0.6 kcal/mol, ΔE 23.0 ± 0.6 kcal/mol

# N#CC1CO1.[CH2-][S+](C)C
* C=CC#N.C=O.CSC, activation energy 16.5 ± 0.6 kcal/mol, ΔE -49.1 ± 0.7 kcal/mol  (loss of formaldehyde)
* [CH2-][S+](C)CC(C#N)CO, activation energy 38.5 ± 0.6 kcal/mol, ΔE -42.6 ± 0.6 kcal/mol
* [CH2-][S+](C)CC(=N)C1CO1, activation energy 91.6 ± 0.6 kcal/mol, ΔE -13.0 ± 0.6 kcal/mol  (addition)

# CCCC(F)(Cl)OCC
* CC/C=C(\F)OCC.Cl, activation energy 39.4 ± 0.6 kcal/mol, ΔE 24.0 ± 0.6 kcal/mol  (loss of hydrogen chloride)
* CC/C=C(\Cl)OCC.F, activation energy 59.0 ± 0.6 kcal/mol, ΔE 22.9 ± 0.6 kcal/mol  (loss of hydrogen fluoride)
* CCCC(=O)F.CCCl, activation energy 64.9 ± 0.6 kcal/mol, ΔE -3.2 ± 0.6 kcal/mol
* C=C.CCCC(O)(F)Cl, activation energy 66.5 ± 0.6 kcal/mol, ΔE 18.4 ± 0.6 kcal/mol  (loss of ethylene)
* C=CC.CC.O=C(F)Cl, activation energy 86.1 ± 0.7 kcal/mol, ΔE 28.3 ± 0.6 kcal/mol

# C=C([SiH3])NO.N=CC1CO1
* N[C@@H](C/C([SiH3])=N\O)[C@H]1CO1, activation energy 18.9 ± 0.7 kcal/mol, ΔE -32.8 ± 0.7 kcal/mol  (addition)
* C=C([SiH3])NO[C@@H](N)[C@H]1CO1, activation energy 32.2 ± 0.7 kcal/mol, ΔE -19.6 ± 0.7 kcal/mol  (addition)
* O/N=C(/[SiH3])CNCC1CO1, activation energy 43.5 ± 0.7 kcal/mol, ΔE -23.6 ± 0.7 kcal/mol  (addition)

# CC#CC#CO.CCCN=C=S
* CCC/N=C1/SC(O)=C=C=C1C, activation energy 39.2 ± 0.8 kcal/mol, ΔE -1.0 ± 0.9 kcal/mol  ([4+2] cycloaddition)
* C=C=C(C#CO)/C(S)=N\CCC, activation energy 47.4 ± 0.8 kcal/mol, ΔE 4.7 ± 0.8 kcal/mol  (addition)
* C=C=C(C#CO)N(C=S)CCC, activation energy 53.7 ± 0.9 kcal/mol, ΔE -1.2 ± 0.8 kcal/mol  (addition)

# CC/C(O)=C/[Si@@]1(C)CO[C@H]1C
* C/C=[Si](C)/C=C(\O)CC.C=O, activation energy 53.6 ± 2.1 kcal/mol, ΔE 29.5 ± 0.8 kcal/mol  (retro-[2+2] cycloaddition)
* C=C[Si](C)(/C=C(\O)CC)CO, activation energy 60.4 ± 0.8 kcal/mol, ΔE -12.6 ± 0.8 kcal/mol

# C/C=C/SP.CO[C@@H]1N[C@H]1N
* CC[C@@H](N[C@@H]1N[C@H]1OC)SP, activation energy 61.3 ± 0.8 kcal/mol, ΔE -17.4 ± 0.8 kcal/mol  (addition)